Computed reactions and barriers (gas phase, electronic energies; reactants and products apart)

CC(Cl)C1=[N:2][S:3]1.CN[NH:1]S>>CN[N:1](S)[S:3]C(C(C)Cl)=[NH:2]
broken N1-H4, N2-S3; formed N1-S3, H4-N2
ΔE = -39.5 ± 0.7 kcal/mol   Ea = 21.9 ± 2.1 kcal/mol

CC(Cl)[C:2]1=[N:3]S1.CN[NH:1]S>>CN[N:1](S)[C@:2]1([C@@H](C)Cl)S[NH:3]1
broken N1-H4; formed N1-C2, H4-N3
ΔE = -25.2 ± 0.7 kcal/mol   Ea = 29.7 ± 0.8 kcal/mol

C[C:3](=O)[O:2]C(F)=[CH2:1]>>C[C:3](=O)[CH2:1]C(F)=[O:2]
broken O2-C3; formed C1-C3
ΔE = -16.7 ± 0.5 kcal/mol   Ea = 43.2 ± 0.5 kcal/mol

C=[C:1]([F:2])[O:3][C:4](C)=O>>C=[C:1]=[O:3].C[C:4](=O)[F:2]
broken C1-F2, O3-C4; formed F2-C4
ΔE = 7.3 ± 0.5 kcal/mol   Ea = 47.8 ± 0.5 kcal/mol

CC([O:3][C:2](F)=[CH2:1])=[O:4]>>CC(=[O:3])[OH:4].F[C:2]#[CH:1]
broken C1-H5, C2-O3; formed O4-H5
ΔE = 45.4 ± 0.5 kcal/mol   Ea = 65.7 ± 0.5 kcal/mol

C=C(F)OC([CH3:1])=[O:2]>>C=C(F)OC(=[CH2:1])[OH:2]
broken C1-H3; formed O2-H3
ΔE = 24.8 ± 0.5 kcal/mol   Ea = 76.5 ± 0.5 kcal/mol